Easiest reactions found, calculated (gas phase, electronic energies; reactants and products apart; machine-learned potential)

reaction, barrier, reaction energy (kcal/mol)
C[C@@H]1N[C@](O)(C#CC(F)=S)O1 >> CC(O)NC(=O)C#CC(F)=S  42.8 ± 0.8  -28.7 ± 0.8
CS(=O)(=O)CN=C=O.O=[O+][O-] >> CS(=O)(=O)C(N=C=O)OOO  24.5 ± 2.2  -44.4 ± 0.9
CS(=O)(=O)CN=C=O.O=[O+][O-] >> O=C=NCS(=O)(=O)COOO  32.4 ± 2.1  -40.9 ± 0.9
F.O=C=NCC(=O)O >> O=C(O)CNC(=O)F  33.6 ± 0.6  -17.1 ± 0.6
F.O=C=NCC(=O)O >> O=C=NCC(O)(O)F  34.5 ± 0.6  0.8 ± 0.6
F.O=C=NCC(=O)O >> O.O=C=NCC(=O)F  41.0 ± 0.6  7.4 ± 0.6
F.O=C=NCC(=O)O >> O=C(O)C/N=C(/O)F  41.6 ± 0.6  4.0 ± 0.6
CC(=O)O.O=C=NCCCO >> CC(=O)OC(=O)NCCCO  10.7 ± 0.8  -13.8 ± 0.8
CC(=O)O.O=C=NCCCO >> CC(O)(O)C(=O)/N=C/CCO  61.5 ± 0.8  12.9 ± 0.8
C#[N+][O-].COCN=C=O >> COC/N=c1/ocno1  30.6 ± 0.6  -24.5 ± 0.6
C#[N+][O-].COCN=C=O >> CO/C=N\C(=O)/C=[NH+]/[O-]  41.5 ± 0.6  -22.8 ± 0.6
C#[N+][O-].COCN=C=O >> N#CO.[C-]#[N+]OCOC  50.6 ± 0.6  35.5 ± 0.6
F.O=C=NCO >> O=C(F)NCO  30.1 ± 0.4  -19.6 ± 0.4
F.O=C=NCO >> OC/N=C(/O)F  34.8 ± 0.4  3.9 ± 0.4